Addition, calculated barrier (gas phase, electronic energies; relative to the pair in contact; machine-learned potential)

(barrier; kJ/mol)
- C=[OH+].CC/C=C/CCl → CCC(/C=C\Cl)C[OH2+]: 25 ± 2
- C=C(C)/C=C\CCl.[BH4-] → [BH3-]C(C=C(C)C)CCl: 196 ± 2
- C#CC/C=C/CCl.C=[NH2+] → C=[NH+]C(=C)C/C=C/CCl: 146 ± 3
- C=[O+]C.OCC/C=C/CCl → C/[O+]=C/C(CCl)CCCO: 37 ± 3
- C=C(C)/C=C/CCl.C=[NH2+] → C=C(/C=C/CCl)C[NH2+]C: 98 ± 3
- FC(F)(F)O/C=C/CCl.[O-]O → OOC([CH-]OC(F)(F)F)CCl: 35 ± 3
- C=[O+]C.F/C=C/CCl → C/[O+]=C/C(CF)CCl: 100 ± 2
- C#CC/C=C/CCl.C=C[O-] → [CH-]=C(C/C=C/CCl)OC=C: 95 ± 3
- CS(=O)/C=C/CCl.[C-]#N → C/S([O-])=C\C(C#N)CCl: 62 ± 3
- CC#[O+].CC(C)/C=C/CCl → CC(=[OH+])C(/C=C\Cl)C(C)C: 64 ± 3
- C=CCCl.[OH-] → [CH2-]C(O)CCl: 45 ± 2
- C#C/C=C\CCl.C[O-] → [CH-]=C(/C=C\CCl)OC: 31 ± 2
- C=[O+]C.OCC/C=C/CCl → C=[O+]CC(CCO)CCCl: 61 ± 3
- C=[NH2+].CC(C)/C=C\CCl → CC(C)C(/C=C/Cl)C[NH3+]: 80 ± 3
- F.[N-]=C=NCO → [NH-]/C(F)=N/CO: 126 ± 2